Computed barriers and reaction energies (gas phase, electronic energies; reactants and products apart; closed-shell steps only)

CC[C:1](SC)([NH2:2])[CH2:3]C=[S:4]>>C(=[CH2:3])[SH:4].CC[C:1](SC)=[NH:2]
broken C1-C3, N2-H5; formed S4-H5
activation energy 35.0 ± 0.7 kcal/mol, ΔE 15.2 ± 0.6 kcal/mol

CC[C:1](CC=S)([NH2:2])[S:3]C>>CC[C:1](CC=S)=[NH:2].C[SH:3]
broken C1-S3, N2-H4; formed S3-H4
activation energy 48.6 ± 0.6 kcal/mol, ΔE 17.7 ± 0.6 kcal/mol

C[CH2:1][C:2](N)(CC=S)[S:3]C>>C/[CH:1]=[C:2](\N)CC=S.C[SH:3]
broken C1-H4, C2-S3; formed S3-H4
activation energy 51.4 ± 0.7 kcal/mol, ΔE 19.0 ± 0.7 kcal/mol

CS[C:2]([CH2:1]C)([NH2:3])[CH2:4]C=[S:5]>>C(=[CH2:4])[SH:5].CS/[C:2](=[CH:1]\C)[NH2:3]
broken C1-H6, C2-C4, N3-H7; formed N3-H6, S5-H7
activation energy 74.8 ± 0.6 kcal/mol, ΔE 22.9 ± 0.6 kcal/mol

---

ClC[C:2](=[CH2:1])/[CH:3]=[CH:4]/C1CCC1>>ClC[C@:2]12[CH2:1][C@H:3]1[C@H:4]2C1CCC1
formed C1-C3, C2-C4
activation energy 70.2 ± 0.7 kcal/mol, ΔE 27.1 ± 0.7 kcal/mol

C=C(/C=C/[CH:1]1C[CH2:2][CH2:3]1)CCl>>C=C(/C=C/[C:1](C[CH3:2])=[CH2:3])CCl
broken C1-H4, C2-C3; formed C2-H4
activation energy 82.7 ± 2.1 kcal/mol, ΔE -9.3 ± 0.7 kcal/mol

C=C(/C=C/C1[CH2:1][CH2:2][CH2:3]1)CCl>>C=C(/C=C/C([CH3:1])[CH:3]=[CH2:2])CCl
broken C1-C2, C3-H4; formed C1-H4
activation energy 83.2 ± 2.1 kcal/mol, ΔE -3.7 ± 0.7 kcal/mol

---

C(/C(C1CO1)=[CH2:1])=[CH:2]\C[C:3]#[CH:4]>>C1=C([C@H]2CO2)[CH2:1][CH:4]=[C:3]2C[C@@H:2]12
formed C1-C4, C2-C3
activation energy 47.9 ± 0.4 kcal/mol, ΔE -3.7 ± 0.4 kcal/mol

C#CC/C=C/C(=C)[CH:1]1[CH2:2][O:3]1>>C#CC/C=C/C(=C)[C:1]([CH3:2])=[O:3]
broken C1-H4, C2-O3; formed C2-H4
activation energy 64.5 ± 2.1 kcal/mol, ΔE -27.1 ± 0.4 kcal/mol

C#CC/C=C/C(=[CH2:1])[CH:2]1[CH2:3][O:4]1>>C#CC/C=C/C([CH3:1])=[CH:2]/[CH:3]=[O:4]
broken C2-O4, C3-H5; formed C1-H5
activation energy 67.2 ± 2.0 kcal/mol, ΔE -26.3 ± 0.4 kcal/mol

---

C=[C:3]=[C:4]1CP1.[SiH3]/[N:2]=C/[OH:1]>>C=[C:3]([N:2]([SiH3])C=[O:1])[CH:4]1CP1
broken O1-H5; formed N2-C3, H5-C4
activation energy 23.8 ± 0.6 kcal/mol, ΔE -48.3 ± 0.6 kcal/mol

C1PC1=[C:4]=[CH2:3].[SiH3]/[N:2]=C/[OH:1]>>[SiH3][N:2](C=[O:1])/[C:4](=C1/CP1)[CH3:3]
broken O1-H5; formed N2-C4, H5-C3
activation energy 26.0 ± 0.7 kcal/mol, ΔE -43.3 ± 0.6 kcal/mol

C(=[CH2:3])=[C:4]1CP1.O/[CH:1]=[N:2]/[SiH3]>>O[C@@H:1]([NH:2][SiH3])[C@@:4]1(C#[CH:3])CP1
broken C3-H5; formed C1-C4, N2-H5
activation energy 33.1 ± 0.6 kcal/mol, ΔE -18.3 ± 0.6 kcal/mol

---

C=CCO[N:1]=S.CSC([SiH3])=[CH2:2]>>C=CCO[N:1]([S-])[CH2:2]/C([SiH3])=[S+]/C
formed N1-C2
activation energy 18.9 ± 2.1 kcal/mol, ΔE -0.2 ± 2.1 kcal/mol

C=CCO[N:1]=[S:2].[SiH3]C(=[CH2:3])[S:4][CH3:5]>>C=CCO[N:1]([S:2][CH2:3]C([SiH3])=[S:4])[CH3:5]
broken S4-C5; formed N1-C5, S2-C3
activation energy 49.3 ± 2.1 kcal/mol, ΔE -17.9 ± 0.8 kcal/mol

---

NC1=N[CH2:1][C:2]([SiH3])=C1>>NC1=C[CH:2]([SiH3])[CH:1]=N1
broken C1-H3; formed C2-H3
activation energy 32.0 ± 0.5 kcal/mol, ΔE 4.9 ± 0.5 kcal/mol

NC1=[N:1][CH2:2]C([SiH3])=C1>>Nc1cc([SiH3])[cH:2][nH:1]1
broken C2-H3; formed N1-H3
activation energy 41.8 ± 0.5 kcal/mol, ΔE -5.4 ± 0.5 kcal/mol

[SiH3]C1=CC([NH2:1])=[N:2]C1>>[SiH3]C1=CC(=[NH:1])[NH:2]C1
broken N1-H3; formed N2-H3
activation energy 55.0 ± 0.5 kcal/mol, ΔE 3.6 ± 0.5 kcal/mol

NC1=[N:1]CC([SiH3:2])=C1>>NC1=CC(=[SiH2:2])C[NH:1]1
broken Si2-H3; formed N1-H3
activation energy 78.0 ± 0.5 kcal/mol, ΔE 30.4 ± 0.5 kcal/mol

[SiH3]C1=[CH:3][C:2]([NH2:1])=NC1>>[SiH3]C(CN=[C:2]=[NH:1])=[CH2:3]
broken N1-H4, C2-C3; formed C3-H4
activation energy 98.8 ± 0.5 kcal/mol, ΔE 26.6 ± 0.5 kcal/mol

NC1=[N:1]CC([SiH3])=[CH:2]1>>NC1=[C:2]=C([SiH3])C[NH:1]1
broken C2-H3; formed N1-H3
activation energy 116.4 ± 0.5 kcal/mol, ΔE 47.0 ± 0.5 kcal/mol

---

C1CC[CH:3]([S:2][CH3:1])C(=[S:4])C1>>C1CC[CH:3]=C([SH:4])C1.[CH2:1]=[S:2]
broken C1-H5, S2-C3; formed S4-H5
activation energy 38.4 ± 0.6 kcal/mol, ΔE 30.6 ± 0.6 kcal/mol

CSC1CCC[CH2:1]C1=[S:2]>>CSC1CCC[CH:1]=C1[SH:2]
broken C1-H3; formed S2-H3
activation energy 62.2 ± 0.6 kcal/mol, ΔE 4.0 ± 0.6 kcal/mol

CS[CH:1]1C(=[S:4])CC[CH2:3][CH2:2]1>>CS/[CH:1]=C(\CC[CH:3]=[CH2:2])[SH:4]
broken C1-C2, C3-H5; formed S4-H5
activation energy 66.1 ± 0.6 kcal/mol, ΔE 25.8 ± 0.6 kcal/mol

CS[CH:1]1[CH2:2]CCC[C:3]1=S>>CS/[CH:1]=[CH:2]\CCC[CH:3]=S
broken C1-C3, C2-H4; formed C3-H4
activation energy 69.9 ± 2.1 kcal/mol, ΔE 25.6 ± 0.6 kcal/mol

CSC1CC[CH2:1][CH2:2][C:3]1=S>>CSC(CC[CH:1]=[CH2:2])[CH:3]=S
broken C1-H4, C2-C3; formed C3-H4
activation energy 69.9 ± 0.7 kcal/mol, ΔE 26.4 ± 0.6 kcal/mol

---

C=C(C)CC([O:3][CH:2]([SiH3])C=[CH2:1])=[O:4]>>C=C(C)CC(=[O:3])[O:4][CH2:1]/C=[CH:2]\[SiH3]
broken C2-O3; formed C1-O4
activation energy 42.9 ± 0.8 kcal/mol, ΔE -3.2 ± 0.8 kcal/mol

C=CC(O[C:1](CC(=C)C)=[O:2])[SiH3:3]>>C=C[C@@H]1O[C@@H:1](CC(=C)C)[O:2][SiH2:3]1
broken Si3-H4; formed C1-H4, O2-Si3
activation energy 52.4 ± 0.8 kcal/mol, ΔE -17.9 ± 0.8 kcal/mol

CC([CH2:3]C(=O)OC([SiH3])[CH:2]=[CH2:1])=[CH2:4]>>CC1=[CH:3]C(=O)O[C@H]([SiH3])[C@H:2]([CH3:1])[CH2:4]1
broken C3-H5; formed C1-H5, C2-C4
activation energy 56.1 ± 0.8 kcal/mol, ΔE -16.4 ± 0.8 kcal/mol

C=C(C)CC([O:3][CH:2]([SiH3])[CH:1]=C)=[O:4]>>C=C(C)CC(=[O:3])[OH:4].C=[C:1]=[CH:2][SiH3]
broken C1-H5, C2-O3; formed O4-H5
activation energy 61.4 ± 0.8 kcal/mol, ΔE 18.3 ± 0.8 kcal/mol

C=C(C)CC(=O)OC([CH:2]=[CH2:1])[SiH3:3]>>C=C(C)CC(=O)OC1[CH2:2][CH2:1][SiH2:3]1
broken Si3-H4; formed C1-Si3, C2-H4
activation energy 66.4 ± 2.1 kcal/mol, ΔE -8.8 ± 0.8 kcal/mol

C=C[CH:1]([O:2]C(=O)CC(=C)C)[SiH3:3]>>C=C(C)CC(=O)[OH:2].C=C[CH:1]=[SiH2:3]
broken C1-O2, Si3-H4; formed O2-H4
activation energy 77.9 ± 0.8 kcal/mol, ΔE 25.1 ± 0.8 kcal/mol